Calculated reactions, lowest barriers found (electronic energies, gas phase; relative to separate molecules; ±4 kJ/mol)

Start: C=[N+]=[N-].O=C(Cl)Cc1ccco1
1. ClC1(Cc2ccco2)CN=NO1; Ea = 47 kJ/mol, ΔE = -16 kJ/mol
2. O=C(Cl)C[C@@]12CN=N[C@@H]1C=CO2; Ea = 92 kJ/mol, ΔE = -92 kJ/mol
3. O=C(Cl)C[C@@]12N=NC[C@@H]1C=CO2; Ea = 94 kJ/mol, ΔE = -101 kJ/mol
4. O=C(Cl)CC1=C[C@@H]2CN=N[C@@H]2O1; Ea = 98 kJ/mol, ΔE = -94 kJ/mol